Calculated start, saddle point and product (gas phase, no zero-point energy; ±0.5 kcal/mol)

CNCC(=O)OC → C=C(O)OC.C=N

16
reactant, positions in Å
C -0.6 -1.5 1.7
N 0.2 -1.6 0.5
C 1.1 -0.4 0.4
C 0.3 0.8 -0.1
O -0.3 1.5 0.6
O 0.4 0.9 -1.4
C -0.4 1.9 -2.0
H -0.1 -1.4 2.6
H -1.3 -0.7 1.6
H -1.2 -2.5 1.7
H 0.8 -2.4 0.5
H 1.5 -0.1 1.4
H 1.9 -0.6 -0.3
H -0.1 2.9 -1.6
H -1.5 1.8 -1.7
H -0.3 1.8 -3.0

16
transition state, 71.8 kcal/mol above the reactant
C -0.7 -1.3 1.4
N 0.4 -1.8 0.7
C 1.7 -0.2 0.2
C 0.6 0.7 -0.1
O -0.2 1.1 0.8
O 0.3 0.8 -1.4
C -0.9 1.5 -1.7
H -0.8 -1.4 2.5
H -0.6 0.0 1.2
H -1.6 -1.5 0.8
H 1.1 -2.0 1.4
H 2.1 -0.0 1.2
H 2.3 -0.6 -0.6
H -0.9 2.5 -1.3
H -1.7 1.0 -1.4
H -0.9 1.6 -2.8

16
product, +30.9 kcal/mol relative to the reactant
C -1.3 -1.1 3.0
N -0.3 -1.1 2.2
C 2.0 -0.2 -0.4
C 0.9 0.5 -0.8
O -0.3 0.6 -0.0
O 0.8 1.2 -1.9
C -0.5 1.3 -2.5
H -1.4 -1.8 3.8
H -0.2 -0.0 0.7
H -2.1 -0.4 2.8
H 0.4 -1.8 2.4
H 2.1 -0.6 0.5
H 2.8 -0.2 -1.1
H -1.1 1.9 -1.9
H -1.0 0.3 -2.6
H -0.4 1.8 -3.5

Changing bonds at start, saddle and product (Å; atoms numbered as listed): C1–H9 1.09, 1.40, 2.74; N2–C3 1.46, 2.14, 3.62; O5–H9 2.62, 1.19, 0.98